Calculated relative energies of isomers, kcal/mol (gas phase, no zero-point energy; best shapes found; ±0.7 kcal/mol)

| isomer | energy |
|---|---|
| CC(=O)C1=NSNCOC1 | 0.0 |
| C=NS/N=C(\CO)C(C)=O | 12.5 |
| C=NS/N=C(\CO)C(=C)O | 20.4 |
| C=NS/N=C1\COC1(C)O | 26.8 |

| isomer | energy |
|---|---|
| C/C=C(\C)C(N)C(=O)Br | 0.0 |
| CC1=C(C)[C@@](O)(Br)[C@H]1N | 13.9 |
| CC(=C(\O)Br)/C(C)=C/N | 14.5 |